Calculated relative energies of isomers, kcal/mol (gas phase, no zero-point energy; best shapes found; ±0.4 kcal/mol)

isomer,energy
C/N=C/BN,0.0
CN1BC1N,35.8
C=[N+]1[BH2-]C1N,49.2